Calculated reactions, lowest barriers found (electronic energies, gas phase; products apart; ±0.7 kcal/mol)

Reactions of BC1=CCCN1C(Br)=C=C

| product | reaction energy (kcal/mol) | barrier (kcal/mol) |
|---|---|---|
| C=C1[BH2-]C2=CCC[N+]2=C1Br | -30 | 6 |
| BrC1=CCBC2=CCCN12 | -46 | 17 |
| B[C@@]12[C@H]3CCN1[C@]2(Br)C3=C | +1 | 36 |
| BC1=NCC=C1.C=C=CBr | +18 | 68 |